Lowest calculated barriers found (gas phase, no zero-point energy; reactants and products apart; closed-shell steps only)

reactant: CNOC(O)(CF)ON
product: C[NH2+][O-].NOC(=O)CF
barrier: 0.94 ± 0.03 eV
reaction energy: 1.14 ± 0.03 eV

reactant: CNOC(O)(CF)ON
product: CNOC(=O)CF.NO
barrier: 1.96 ± 0.03 eV
reaction energy: 0.38 ± 0.03 eV

reactant: CNOC(O)(CF)ON
product: C=N.NOC(O)(O)CF
barrier: 2.61 ± 0.03 eV
reaction energy: -0.83 ± 0.03 eV

reactant: CNOC(O)(CF)ON
product: CNO/C(=C\F)ON.O
barrier: 3.10 ± 0.03 eV
reaction energy: 1.40 ± 0.03 eV


reactant: C=CC(CC#N)SC#N
product: N#CC/C=C/CN=C=S
barrier: 1.06 ± 0.03 eV
reaction energy: -0.23 ± 0.03 eV

reactant: C=CC(CC#N)SC#N
product: C=C/C=C/C#N.N=C=S
barrier: 1.80 ± 0.03 eV
reaction energy: 0.42 ± 0.03 eV

reactant: C=CC(CC#N)SC#N
product: C=C=CCC#N.N=C=S
barrier: 2.47 ± 0.03 eV
reaction energy: 1.16 ± 0.03 eV

reactant: C=CC(CC#N)SC#N
product: C=CC(CC#N)N=C=S
barrier: 2.49 ± 0.09 eV
reaction energy: -0.17 ± 0.03 eV

reactant: C=CC(CC#N)SC#N
product: C=C=CSC#N.C=C=N
barrier: 3.61 ± 0.03 eV
reaction energy: 2.66 ± 0.03 eV


reactant: C[C@H]1CN([C@H](C)ON)O1
product: C=NC(C)ON.CC=O
barrier: 1.55 ± 0.09 eV
reaction energy: -1.19 ± 0.03 eV

reactant: C[C@H]1CN([C@H](C)ON)O1
product: C=CCN(O)C(C)ON
barrier: 2.78 ± 0.03 eV
reaction energy: -0.14 ± 0.03 eV

reactant: C[C@H]1CN([C@H](C)ON)O1
product: C[C@H]1CN(C)[C@H](ON)O1
barrier: 2.83 ± 0.03 eV
reaction energy: -2.19 ± 0.03 eV


reactant: C=CN1CC1C=S
product: C/C=N\CC=C=S
barrier: 1.64 ± 0.02 eV
reaction energy: -0.49 ± 0.02 eV

reactant: C=CN1CC1C=S
product: C/C=N\C=C\C=S
barrier: 1.70 ± 0.09 eV
reaction energy: -0.95 ± 0.02 eV

reactant: C=CN1CC1C=S
product: S=CC1CCC=N1
barrier: 2.01 ± 0.09 eV
reaction energy: -1.41 ± 0.02 eV

reactant: C=CN1CC1C=S
product: C=C=NC/C=C/S
barrier: 2.27 ± 0.02 eV
reaction energy: -0.27 ± 0.02 eV

reactant: C=CN1CC1C=S
product: C/C=N/CC=C=S
barrier: 2.81 ± 0.02 eV
reaction energy: -0.62 ± 0.02 eV

reactant: C=CN1CC1C=S
product: C=CN1C/C1=C\S
barrier: 2.81 ± 0.02 eV
reaction energy: 0.52 ± 0.02 eV


reactant: CS(=O)(=O)C(O)/C=C/F
product: C=S(=O)(O)C(O)/C=C/F
barrier: 2.78 ± 0.03 eV
reaction energy: 2.02 ± 0.03 eV

reactant: CS(=O)(=O)C(O)/C=C/F
product: CS(=O)(O)=C(O)/C=C/F
barrier: 2.80 ± 0.03 eV
reaction energy: 2.24 ± 0.03 eV

reactant: CS(=O)(=O)C(O)/C=C/F
product: C=S1(=O)OC(F)CC1O
barrier: 3.38 ± 0.03 eV
reaction energy: 1.33 ± 0.03 eV

reactant: CS(=O)(=O)C(O)/C=C/F
product: C#CC(O)S(C)(=O)=O.F
barrier: 3.46 ± 0.03 eV
reaction energy: 1.24 ± 0.03 eV

reactant: CS(=O)(=O)C(O)/C=C/F
product: CS(=O)(=O)/C(O)=C/CF
barrier: 3.86 ± 0.03 eV
reaction energy: -0.02 ± 0.03 eV


reactant: COC1COC=C1C
product: C=O.CC1=CCOC1
barrier: 2.15 ± 0.02 eV
reaction energy: 0.61 ± 0.01 eV

reactant: COC1COC=C1C
product: CO[C@H]1C[C@@]1(C)C=O
barrier: 2.55 ± 0.09 eV
reaction energy: 0.27 ± 0.01 eV

reactant: COC1COC=C1C
product: CO/C(C)=C(\C)C=O
barrier: 3.06 ± 0.01 eV
reaction energy: -0.25 ± 0.01 eV

reactant: COC1COC=C1C
product: COC1CC(C)=CO1
barrier: 3.99 ± 0.01 eV
reaction energy: -0.32 ± 0.01 eV


reactant: N[C@H]1C[C@]2([SiH3])CCN(C2)O1
product: N[C@H](O)C[C@@]1([SiH3])C=NCC1
barrier: 2.44 ± 0.09 eV
reaction energy: -1.21 ± 0.03 eV

reactant: N[C@H]1C[C@]2([SiH3])CCN(C2)O1
product: N=CCC1([SiH3])CCN(O)C1
barrier: 2.44 ± 0.03 eV
reaction energy: 0.55 ± 0.03 eV


reactant: CS(=O)C(O)/C=C\CC#N
product: C[S+](O)[C-](O)/C=C\CC#N
barrier: 2.20 ± 0.03 eV
reaction energy: 1.14 ± 0.03 eV

reactant: CS(=O)C(O)/C=C\CC#N
product: [CH2-][S+](O)C(O)/C=C\CC#N
barrier: 2.38 ± 0.03 eV
reaction energy: 1.34 ± 0.03 eV

reactant: CS(=O)C(O)/C=C\CC#N
product: CS(=O)C(C=O)CCC#N
barrier: 2.94 ± 0.03 eV
reaction energy: -0.34 ± 0.03 eV

reactant: CS(=O)C(O)/C=C\CC#N
product: CSC1(O)C=CCC(=O)N1
barrier: 3.55 ± 0.03 eV
reaction energy: -1.67 ± 0.03 eV


reactant: COc1ccc(/C=C/C(O)CO)cc1
product: C=C(O)/C=C/c1ccc(OC)cc1.O
barrier: 3.30 ± 0.02 eV
reaction energy: 0.21 ± 0.02 eV


reactant: CNC(=C=O)[SiH2]C
product: C=[NH+]/C(=C/[O-])[SiH2]C
barrier: 1.56 ± 0.02 eV
reaction energy: 0.37 ± 0.02 eV

reactant: CNC(=C=O)[SiH2]C
product: C[SiH2]C1=C(O)N1C
barrier: 3.96 ± 0.03 eV
reaction energy: 2.02 ± 0.02 eV


reactant: C[Si](C)(C)C(O)/C=C\C(N)=O
product: C[Si](C)(C)[C@H]1O[C@@H]1/C=C(/N)O
barrier: 1.72 ± 0.03 eV
reaction energy: 1.21 ± 0.03 eV

reactant: C[Si](C)(C)C(O)/C=C\C(N)=O
product: C[Si](C)(C)C(O)/C=C\C(=N)O
barrier: 2.03 ± 0.03 eV
reaction energy: 0.58 ± 0.03 eV

reactant: C[Si](C)(C)C(O)/C=C\C(N)=O
product: C[C@H]1C=C(N)O[Si](C)(C)[C@H]1O
barrier: 2.86 ± 0.03 eV
reaction energy: -0.70 ± 0.03 eV

reactant: C[Si](C)(C)C(O)/C=C\C(N)=O
product: C[Si](C)(C)C=C=CC(N)=O.O
barrier: 3.31 ± 0.03 eV
reaction energy: 0.67 ± 0.03 eV

reactant: C[Si](C)(C)C(O)/C=C\C(N)=O
product: C=CC(N)=O.C[Si](C)(C)C=O
barrier: 3.47 ± 0.10 eV
reaction energy: 0.96 ± 0.03 eV


reactant: O=C1CNC1=S.P[C@H]1C2=C[C@@H]21
product: [O-]C1=C(/[S+]=C2\C=CC2P)NC1
barrier: 0.01 ± 0.03 eV
reaction energy: -1.47 ± 0.03 eV

reactant: O=C1CNC1=S.P[C@H]1C2=C[C@@H]21
product: PC1C=C/C1=[O+]\C1=C([S-])NC1
barrier: 0.51 ± 0.03 eV
reaction energy: -0.86 ± 0.09 eV

reactant: O=C1CNC1=S.P[C@H]1C2=C[C@@H]21
product: O[C@]1([C@H]2C3=C(P)[C@H]32)CNC1=S
barrier: 0.66 ± 0.03 eV
reaction energy: -1.09 ± 0.04 eV

reactant: O=C1CNC1=S.P[C@H]1C2=C[C@@H]21
product: O=C1CN[C@@]1(S)[C@H]1C2=C(P)[C@H]21
barrier: 0.94 ± 0.03 eV
reaction energy: -0.54 ± 0.04 eV

reactant: O=C1CNC1=S.P[C@H]1C2=C[C@@H]21
product: O[C@]1(P[C@H]2C3=C[C@@H]32)CNC1=S
barrier: 1.50 ± 0.03 eV
reaction energy: -0.81 ± 0.03 eV